Computed barriers and reaction energies (gas phase, no zero-point energy; reactants and products apart; closed-shell steps only; from a machine-learned potential, ±3 kJ/mol)

CC[C@@H]1C[C@H](Cl)C([OH:2])=[CH:1]C1>>CC[C@@H]1C[C@H](Cl)C(=[O:2])[CH2:1]C1
broken O2–H3; formed C1–H3
energy change -29 kJ/mol; activation energy 265 kJ/mol

CC[C@H]1CC=[C:1]([OH:2])[C@@H:3](Cl)C1>>CCC(CC=[C:1]=[O:2])C[CH2:3]Cl
broken C1–C3, O2–H4; formed C3–H4
energy change 75 kJ/mol; activation energy 407 kJ/mol

C[C@H:1]1[C@H](C/N=C\[NH2:3])[O:2]1>>C[C@H:1]1[C@@H]([OH:2])CN=C[NH:3]1
broken C1–O2, N3–H4; formed C1–N3, O2–H4
energy change -105 kJ/mol; activation energy 241 kJ/mol

C[C@@H]1[O:1][C@H:2]1[CH2:3]/N=C\N>>CC([OH:1])/[CH:2]=[CH:3]/N=C\N
broken O1–C2, C3–H4; formed O1–H4
energy change -47 kJ/mol; activation energy 256 kJ/mol

N/C=N\C[C@H]1[C@H:2]([CH3:1])[O:3]1>>N/C=N\CC([CH:2]=[CH2:1])[OH:3]
broken C1–H4, C2–O3; formed O3–H4
energy change -36 kJ/mol; activation energy 263 kJ/mol

C[C@@H]1O[C@H:1]1[CH2:2]/N=C\[NH2:3]>>C(N=[CH2:2])=[NH:3].CC1O[CH2:1]1
broken C1–C2, N3–H4; formed C1–H4
energy change 134 kJ/mol; activation energy 418 kJ/mol

C1C[C:3]2=[C:4](O1)OO2.CC[CH:1]=C=[NH:2]>>CC[C@H:1](C#[N:2])[C@:4]12OCC[C@H:3]1OO2
broken N2–H5; formed C1–C4, H5–C3
energy change -416 kJ/mol; activation energy -2 kJ/mol

C[O:2]C[NH+:1]=C=NCC(F)F>>C[OH+:2]C[N:1]=C=NCC(F)F
broken N1–H3; formed H3–O2
energy change 54 kJ/mol; activation energy 141 kJ/mol

COC[NH+]=C=[N:2][CH2:1][CH:3](F)F>>COC[NH+]=C=[N:2][C:3](F)(F)[CH3:1]
broken C1–N2, C3–H4; formed C1–H4, N2–C3
energy change -3 kJ/mol; activation energy 296 kJ/mol